Calculated reaction energies (gas phase, no zero-point energy; relative to separate molecules; from a machine-learned potential, ±0.8 kcal/mol)

Reactions of COC(C)(N)S.NCC(=O)C=S
  COC(C)(S)NS/C=C(/O)CN   energy change -5.3 kcal/mol